Calculated reactions (gas phase, electronic energies; reactants and products apart; closed-shell steps only; from a machine-learned potential)

C[C@@H]1C=C[C@H:1]([CH3:2])[O:3]1>>CC(/C=C\[CH:1]=[CH2:2])[OH:3]
broken C1–O3, C2–H4; formed O3–H4
reaction energy 10.3 ± 0.3 kcal/mol, Ea = 67.6 ± 0.3 kcal/mol

C[C@@H:1]1C=[CH:2][C@H:3](C)[O:4]1>>C/[CH:1]=C/[CH2:2][C:3](C)=[O:4]
broken C1–O4, C3–H5; formed C2–H5
reaction energy -3.7 ± 0.3 kcal/mol, Ea = 74.2 ± 0.4 kcal/mol

CCC(CC)[CH2:1][CH:2](C)[NH2:3]>>CCC(CC)/[CH:1]=[CH:2]/C.[NH3:3]
broken C1–H4, C2–N3; formed N3–H4
reaction energy 12.6 ± 0.6 kcal/mol, Ea = 76.4 ± 0.7 kcal/mol

CCC(CC)C[CH:1]([CH3:2])[NH2:3]>>CCC(CC)C[CH:1]=[NH:3].[CH4:2]
broken C1–C2, N3–H4; formed C2–H4
reaction energy 14.9 ± 0.6 kcal/mol, Ea = 85.5 ± 2.1 kcal/mol

CCC(CC)[CH2:1][CH:2](N)[CH3:3]>>CCC(CC)/[CH:1]=[CH:2]/N.[CH4:3]
broken C1–H4, C2–C3; formed C3–H4
reaction energy 15.5 ± 0.6 kcal/mol, Ea = 111.0 ± 0.6 kcal/mol

C1OC[C:2]1([NH2:1])[OH:3]>>C1OC[C:2]1=[O:3].[NH3:1]
broken N1–C2, O3–H4; formed N1–H4
reaction energy 9.5 ± 0.4 kcal/mol, Ea = 41.3 ± 0.4 kcal/mol

N[C:1]1([OH:2])CO[CH2:3]1>>N[C:1](CO[CH3:3])=[O:2]
broken C1–C3, O2–H4; formed C3–H4
reaction energy -27.5 ± 0.4 kcal/mol, Ea = 58.2 ± 0.4 kcal/mol

C1OC[C:2]1([NH2:1])[OH:3]>>C1OC[C:2]1=[NH:1].[OH2:3]
broken N1–H4, C2–O3; formed O3–H4
reaction energy 14.8 ± 0.4 kcal/mol, Ea = 60.6 ± 0.4 kcal/mol

N[C:1]1([OH:2])CO[CH2:3]1>>N[C:1]1=[CH:3]OC1.[OH2:2]
broken C1–O2, C3–H4; formed O2–H4
reaction energy 23.4 ± 0.4 kcal/mol, Ea = 70.5 ± 0.4 kcal/mol

O[C:2]1([NH2:1])C[O:4][CH2:3]1>>O[C:2](C[OH+:4][CH2-:3])=[NH:1]
broken N1–H5, C2–C3; formed O4–H5
reaction energy 70.2 ± 0.4 kcal/mol, Ea = 80.4 ± 0.4 kcal/mol

C/[CH:3]=[C:4](\F)C#N.NN1[C:1](=O)[P:2]1F>>C[C@H:3]1[C:1](=O)N(N)[P:2](F)[C@:4]1(F)C#N
broken C1–P2; formed C1–C3, P2–C4
reaction energy -62.5 ± 0.8 kcal/mol, Ea = 29.6 ± 0.9 kcal/mol

C/C=C(\F)[C:3]#[N:2].O=C1N([NH2:1])P1F>>C/C=C(\F)[C:3]([NH:1]N1C(=O)P1F)=[NH:2]
broken N1–H4; formed N1–C3, H4–N2
reaction energy -15.2 ± 0.8 kcal/mol, Ea = 54.0 ± 0.9 kcal/mol